Computed activation energies (gas phase, electronic energies; relative to the pair in contact; from a machine-learned potential, ±0.5 kcal/mol)

reaction, barrier (kcal/mol)
C=[C-]/C=C/C#N.F >> C=C=CCC#N.[F-]  12
C=[C-]/C=C/C#N.F >> [CH2-]/C(F)=C/CC#N  18
C=[C-]/C=C/C#N.F >> C=[C-]C(F)CC#N  22